Calculated start, saddle point and product (electronic energies, gas phase; ±3 kJ/mol)

N#CC(O)C1=NNC=C=C1 → O=CC1=NNC=C=C1.[C-]#[NH+]

15
reactant, positions in Å
N 3.4 0.1 -0.8
C 2.4 -0.4 -0.8
C 1.0 -1.1 -0.9
O 1.0 -2.3 -0.4
C -0.0 -0.1 -0.3
N -0.4 -0.5 0.9
N -1.2 0.3 1.5
C -1.8 1.4 1.0
C -1.4 1.9 -0.3
C -0.5 1.0 -0.9
H 0.8 -1.2 -2.0
H 0.8 -2.3 0.6
H -1.5 -0.0 2.5
H -2.4 1.9 1.7
H -0.2 1.2 -1.9

15
transition state, 276 kJ/mol above the reactant
N 2.9 -0.4 0.2
C 2.5 -0.0 -0.8
C 0.4 -1.4 -1.1
O 1.1 -2.3 -0.5
C -0.2 -0.3 -0.4
N -0.3 -0.4 0.9
N -1.0 0.5 1.6
C -1.8 1.4 0.9
C -1.4 1.7 -0.4
C -0.5 1.0 -1.0
H 0.1 -1.6 -2.1
H 1.7 -1.9 0.2
H -1.0 0.4 2.6
H -2.8 1.7 1.4
H 0.2 1.4 -1.7

15
product, 96 kJ/mol relative to the reactant
N 2.6 -1.2 1.7
C 3.2 -0.9 2.6
C 0.3 -1.5 -1.3
O 1.2 -2.1 -0.7
C -0.3 -0.3 -0.8
N 0.0 0.1 0.4
N -0.6 1.1 1.0
C -1.8 1.6 0.5
C -2.0 1.5 -0.9
C -1.1 0.6 -1.6
H -0.0 -1.8 -2.3
H 2.1 -1.5 0.9
H -0.2 1.4 1.9
H -2.5 2.0 1.2
H -1.0 0.7 -2.6

Changing bonds at start, saddle and product (Å; atoms numbered as listed): C2-C3 1.48, 2.52, 4.88; O4-H12 0.96, 1.00, 1.89; N1-H12 3.74, 1.88, 1.01


C[C@H](O)N[C@]1(C)CO1 → CC1(N)CO1.CC=O (loss of acetaldehyde)

19
reactant, positions in Å
C -2.4 -0.8 0.1
C -1.2 0.2 -0.1
O -1.6 1.2 -1.0
N -0.0 -0.5 -0.6
C 1.2 0.0 -0.2
C 1.8 -0.4 1.1
C 1.6 1.3 -0.7
O 2.2 0.1 -1.2
H -2.1 -1.5 1.0
H -3.3 -0.3 0.4
H -2.5 -1.4 -0.8
H -1.0 0.7 0.8
H -1.5 0.7 -1.9
H -0.1 -1.5 -0.3
H 1.1 -0.3 1.9
H 2.0 -1.5 1.1
H 2.7 0.1 1.3
H 2.2 2.0 -0.2
H 0.9 1.8 -1.4

19
transition state, 169 kJ/mol above the reactant
C -2.3 -0.9 0.4
C -1.4 0.2 -0.0
O -1.8 1.0 -1.1
N -0.1 -0.4 -0.7
C 1.2 0.1 -0.3
C 1.7 -0.4 1.0
C 1.6 1.4 -0.8
O 2.1 0.2 -1.3
H -1.9 -1.5 1.2
H -3.2 -0.5 0.8
H -2.6 -1.5 -0.5
H -1.0 0.8 0.8
H -0.7 0.3 -1.6
H -0.1 -1.4 -0.8
H 1.0 -0.1 1.8
H 1.7 -1.5 1.0
H 2.6 0.0 1.2
H 2.3 2.0 -0.3
H 0.9 2.0 -1.5

19
product, 20 kJ/mol relative to the reactant
C -3.0 -0.2 0.3
C -2.0 0.9 0.0
O -1.9 1.4 -1.1
N 0.3 -0.9 -0.7
C 1.4 -0.2 -0.3
C 2.2 -0.7 0.9
C 1.5 1.2 -0.6
O 2.3 0.3 -1.4
H -2.4 -1.1 0.7
H -3.7 0.1 1.1
H -3.6 -0.5 -0.6
H -1.4 1.2 0.9
H -0.1 -0.6 -1.5
H 0.5 -1.9 -0.9
H 1.5 -0.8 1.8
H 2.5 -1.8 0.7
H 3.0 -0.1 1.1
H 2.1 1.9 -0.0
H 0.7 1.7 -1.2

Bond lengths, start to saddle to product (Å; atoms in order): C2-N4 1.45, 1.57, 3.02; O3-H13 0.96, 1.40, 2.65; N4-H13 2.37, 1.18, 1.01